Calculated reactions (gas phase, electronic energies; relative to separate molecules; closed-shell steps only; machine-learned potential)

reaction, barrier (kJ/mol)
C=C1CC(=S)CCN1CC -> C=C1C=C(S)CCN1CC | 230 ± 3
C=C1CC(=S)CCN1CC -> C=C.CC1=NCCC(=S)C1 | 234 ± 3
C=C1CC(=S)CCN1CC -> CC[N+]1=C(C)CC([S-])=CC1 | 266 ± 3
C=C1CC(=S)CCN1CC -> CCN1CCC2=CC1CS2 | 469 ± 3
CC1(C(=O)Cl)CC1 -> C[C@]12C[C@H]1C2=O.Cl | 280 ± 2
CC1(C(=O)Cl)CC1 -> CC(=C=O)CCCl | 294 ± 2
CC1(C(=O)Cl)CC1 -> C=C(C)CCl.[C-]#[O+] | 303 ± 2
CC1(C(=O)Cl)CC1 -> CC1(Cl)CC1.[C-]#[O+] | 373 ± 2
CC1=CN=C(C)C1 -> CC1=CC(C)N=C1 | 124 ± 2
CC1=CN=C(C)C1 -> CC1=CC(C)C=N1 | 134 ± 2
CC1=CN=C(C)C1 -> C=C1CC(C)=CN1 | 308 ± 2
CC1=CN=C(C)C1 -> C=C1CC(C)C=N1 | 324 ± 2
ClCC1C[SiH2]1 -> C=CC[SiH2]Cl | 116 ± 1
ClCC1C[SiH2]1 -> ClC1CC[SiH2]1 | 257 ± 2
CSCCC(C)(O)Br -> Br.CSCCC(C)=O | 133 ± 3
CSCCC(C)(O)Br -> Br.C=C(O)CCSC | 159 ± 2
CSCCC(C)(O)Br -> Br.CSC/C=C(\C)O | 170 ± 2
CSCCC(C)(O)Br -> CSC/C=C(\C)Br.O | 327 ± 2
CSCCC(C)(O)Br -> C=C(Br)CCSC.O | 337 ± 2
C/[O+]=C(/C[SiH3])OC(C)(C)C -> COC1([OH+]C(C)(C)C)C[SiH2]1 | 358 ± 3
C/[O+]=C(/C[SiH3])OC(C)(C)C -> C/[O+]=C1\CC(C)(C)O1.C[SiH3] | 392 ± 3
C/[O+]=C(/C[SiH3])OC(C)(C)C -> COC(C)(C)/C(C[SiH3])=[O+]\C | 545 ± 9
C[Si@H](CS)[C@](C)(O)F -> CC(=O)[SiH](C)CS.F | 182 ± 2
C[Si@H](CS)[C@](C)(O)F -> C/C(O)=[Si](/C)CS.F | 294 ± 2
C[Si@H](CS)[C@](C)(O)F -> C[Si@H](S)C[C@](C)(O)F | 308 ± 3
C[Si@H](CS)[C@](C)(O)F -> C=C(F)[SiH](C)CS.O | 315 ± 2
C/C=C(C)\N=N/CO -> CC/C(C)=N\N=C\O | 132 ± 2
CCC1[NH+]=CC2=C1C[BH2-]O2 -> CC[C@H]1N=CC2=[O+][BH2-]C[C@@H]21 | 428 ± 9
NC1(S)C=C1Br.O/C(F)=C(/O)P -> N[C@]1(S)C[C@]1(Br)[C@@](O)(P)C(=O)F | 77 ± 4
NC1(S)C=C1Br.O/C(F)=C(/O)P -> N[C@]1(S)C[C@]1(Br)[C@@](O)(F)C(=O)P | 82 ± 4
NC1(S)C=C1Br.O/C(F)=C(/O)P -> N[C@]1(S)[C@@H](Br)[C@@H]1[C@](O)(F)C(O)=P | 96 ± 4
C#CCC=O.CNC=C1CC1 -> C#C/C=C\OC(NC)C1CC1 | 77 ± 3
FC1=C[C@]2(Br)C[C@H]12 -> FC1=CCC(Br)=C1 | 103 ± 9
FC1=C[C@]2(Br)C[C@H]12 -> C=C/C(Br)=C\[C]F | 201 ± 9
FC1=C[C@]2(Br)C[C@H]12 -> C=C1C(Br)=CC1F | 270 ± 9